Calculated barriers for different R in [R]c1cc([Si](C)(C)C)[nH]n1 ([1,5] hydrogen shift) (gas phase, electronic energies; lowest routes found; machine-learned potential, ±0.8 kcal/mol)

R = carboxymethyl: C[Si](C)(C)c1cc(CC(=O)O)n[nH]1 → C[Si](C)(C)c1cc(CC(=O)O)[nH]n1

barrier, kcal/mol
C[Si](C)(C)c1ccn[nH]1 → C[Si](C)(C)c1cc[nH]n1: 51.0
C[Si](C)(C)c1cc(O)n[nH]1 → C[Si](C)(C)c1cc(O)[nH]n1: 53.5
C[Si](C)(C)c1cc(CCl)n[nH]1 → C[Si](C)(C)c1cc(CCl)[nH]n1: 52.2
COc1cc([Si](C)(C)C)[nH]n1 → COc1cc([Si](C)(C)C)n[nH]1: 50.9
C[Si](C)(C)c1cc(CC(=O)O)n[nH]1 → C[Si](C)(C)c1cc(CC(=O)O)[nH]n1: 52.0
C[Si](C)(C)c1cc(C2CO2)n[nH]1 → C[Si](C)(C)c1cc(C2CO2)[nH]n1: 52.0